[R]NC(=O)NCC#N ([1,3] hydrogen shift): calculated barriers for 7 substituents R (gas phase, no zero-point energy; lowest routes found; machine-learned potential, ±0.6 kcal/mol)

R = methylthio: CSNC(=O)NCC#N → CS[NH2+]/C([O-])=N/CC#N

| R | barrier (kcal/mol) | reaction energy (kcal/mol) |
|---|---|---|
| methyl | 47 | 28 |
| ethyl | 47 | 27 |
| isopropyl | 47 | 26 |
| methoxymethyl | 49 | 30 |
| H | 49 | 31 |
| 4-chlorophenyl | 49 | 32 |
| methylthio | 53 | 36 |